Calculated reactions, lowest barriers found (electronic energies, gas phase; products apart; closed-shell steps only)

# C[C@H](OC=C=S)[C@@H](N)F

| product | barrier (kJ/mol) | reaction energy (kJ/mol) |
|---|---|---|
| C/C(=[O+]/C=C/[S-])C(N)F | 166 ± 9 | +106 ± 9 |
| CC(C=N)OC=C=S.F | 181 ± 3 | +67 ± 3 |
| C/C(=C/N)OC=C=S.F | 193 ± 3 | +66 ± 3 |
| C=CC(N)F.O=CC=S | 205 ± 3 | +15 ± 3 |

* * *

# C#CC(O)(F)C(C)(C)CC

| product | barrier (kJ/mol) | reaction energy (kJ/mol) |
|---|---|---|
| C#CC(=O)C(C)(C)CC.F | 175 ± 3 | +26 ± 3 |
| C=C1CCC(C)(C)C1(O)F | 290 ± 3 | -144 ± 3 |
| C=C1OC1(F)C(C)(C)CC | 300 ± 3 | +14 ± 3 |
| C#C.CCC(C)(C)C(=O)F | 312 ± 3 | +11 ± 3 |
| C#CC(=O)F.CCC(C)C | 347 ± 9 | +41 ± 3 |

* * *

# CN1CNN=CC1(O)ON

| product | barrier (kJ/mol) | reaction energy (kJ/mol) |
|---|---|---|
| CNCN/N=C\C(=O)ON | 137 ± 3 | -33 ± 3 |
| CN1CNN=CC1=O.NO | 141 ± 3 | -13 ± 3 |
| CN1CNNC=C1O.N=O | 211 ± 3 | +185 ± 9 |
| CN1C[NH+]=NCC1([O-])ON | 264 ± 3 | +203 ± 3 |
| CN1CNN[C@H]2O[C@]21ON | 354 ± 3 | +93 ± 3 |

* * *

# C=CN(N)CO/C(O)=C\C

| product | barrier (kJ/mol) | reaction energy (kJ/mol) |
|---|---|---|
| C=CN(N)COC(=O)CC | 132 ± 3 | -96 ± 3 |
| C=CN(N)CO.CC=C=O | 196 ± 3 | +63 ± 3 |

* * *

# C=C=C(O)CCC(=O)Cl

| product | barrier (kJ/mol) | reaction energy (kJ/mol) |
|---|---|---|
| O=C1CCC(O)=C1CCl | 143 ± 3 | -160 ± 3 |
| C=C1C(=O)CCC1(O)Cl | 165 ± 3 | -110 ± 3 |
| C=C=C(O)CC=C=O.Cl | 174 ± 3 | +126 ± 3 |
| C=C[C@]1(O)C[C@H]1C(=O)Cl | 182 ± 3 | -19 ± 3 |
| C=C=C1CCC(O)(Cl)O1 | 194 ± 3 | +9 ± 3 |
| C=C(Cl)OC(=C)C(=C)O | 226 ± 3 | +49 ± 3 |
| C=C1OC(Cl)CCC1=O | 269 ± 9 | -81 ± 3 |

* * *

# C=C(CC)C(=C)CNC

| product | barrier (kJ/mol) | reaction energy (kJ/mol) |
|---|---|---|
| CCC1=C(CNC)CC1 | 184 ± 3 | +28 ± 3 |
| CC/C(C)=C1\CC1NC | 292 ± 9 | +67 ± 3 |

* * *

# CO[C@]1(Cl)C[C@H]1P

| product | barrier (kJ/mol) | reaction energy (kJ/mol) |
|---|---|---|
| COC1=CC1P.Cl | 241 ± 2 | +182 ± 2 |
| CCl.O=C1CC1P | 345 ± 2 | +69 ± 2 |
| CO.PC1C=C1Cl | 353 ± 2 | +193 ± 2 |

* * *

# CC/N=C(/[C@@H](N)SC)[C@@H]1CN1

| product | barrier (kJ/mol) | reaction energy (kJ/mol) |
|---|---|---|
| C=[NH+][CH-]/C(=N\CC)C(N)SC | 191 ± 3 | +28 ± 3 |
| CC/N=C(\CC=N)C(N)SC | 244 ± 9 | -69 ± 3 |
| C/C=N/C(=C/CN)C(N)SC | 246 ± 3 | -56 ± 3 |
| C.C=N/C(=C1\CN1)C(N)SC | 350 ± 3 | +127 ± 3 |
| C1CN1.CCN=C=C(N)SC | 427 ± 4 | +145 ± 3 |